[1,3] hydrogen shift, calculated reaction energy and barrier (gas phase, electronic energies; closed-shell steps only; from a machine-learned potential)

(reaction energy, barrier; kJ/mol)
- C=C(C)NC(=O)NC → C=C(C)N/C(O)=N\C: 72 ± 2, 197 ± 2
- O=C(O)NC(=O)NC1CC1 → O=C(O)N/C(O)=N\C1CC1: 93 ± 3, 228 ± 3
- C=C(C)NC(=O)NCC#N → CC(C)=NC(=O)NCC#N: -10 ± 3, 266 ± 3
- CC(C(=O)S)N(C)C#N → C/C(=C(\O)S)N(C)C#N: 69 ± 3, 291 ± 3
- O=C(NC(F)F)NC(F)(F)F → O/C(=N/C(F)(F)F)NC(F)F: 43 ± 3, 179 ± 3
- CC(C)NC(=O)NOC(F)(F)F → CC(C)[NH2+]/C([O-])=N/OC(F)(F)F: 85 ± 4, 182 ± 4
- O=C1CC=C(Cl)CC1 → OC1=CC=C(Cl)CC1: 30 ± 2, 276 ± 2
- O=C(NC1CC1)N[N+](=O)[O-] → O=C(/N=[N+](\[O-])O)NC1CC1: 60 ± 3, 179 ± 3
- NC(=O)Nc1cccs1 → N=C(O)Nc1cccs1: 62 ± 3, 205 ± 3
- CC(C)=NC(=N)ON → C=C(C)NC(=N)ON: 11 ± 2, 287 ± 2
- CONC(=O)NCC#N → CO/N=C(/O)NCC#N: 45 ± 3, 198 ± 3
- NC(=O)N[N+](=O)[O-] → N=C(O)N[N+](=O)[O-]: 70 ± 2, 237 ± 2
- C/C=C(/O)[C@@H]1CO[C@H](O)C1 → CCC(=O)[C@@H]1CO[C@H](O)C1: -50 ± 2, 249 ± 2
- CC#CNC(=O)NCC(C)=O → CC#C/N=C(/O)NCC(C)=O: 48 ± 3, 194 ± 3
- C[C@H]1[C@H](Cl)C(=O)C[C@@H]1F → C[C@H]1C(Cl)=C(O)C[C@@H]1F: 23 ± 3, 328 ± 3
- COCNC(=O)NC(C)C → COC/N=C(\[O-])[NH2+]C(C)C: 138 ± 3, 208 ± 3
- CONC(=O)NC1CCC1 → CO/N=C(/O)NC1CCC1: 42 ± 3, 193 ± 3
- O=C(N[SiH3])N[SiH3] → O/C(=N/[SiH3])N[SiH3]: 63 ± 2, 187 ± 2
- O=CNC(=O)NC(=O)O → O=C(O)NC(=O)/N=C/O: 48 ± 3, 198 ± 3
- O=C(NB(O)O)Nc1ccc(C(F)(F)F)cc1 → [O-]/C(=N\c1ccc(C(F)(F)F)cc1)[NH2+]B(O)O: 149 ± 5, 235 ± 5
- Nc1ccc(NC(=O)NCl)cc1 → NC1=CC/C(=N/C(=O)NCl)C=C1: 116 ± 4, 331 ± 4
- CC(=O)CNC(=O)NC(C)(C)C → CC(=O)C[NH2+]/C([O-])=N/C(C)(C)C: 130 ± 4, 217 ± 4
- COC(=O)NC(=O)NOC(F)(F)F → COC(=O)N/C(O)=N\OC(F)(F)F: 27 ± 4, 185 ± 4
- CNC(=O)Nc1ccco1 → C/N=C(/O)Nc1ccco1: 76 ± 3, 208 ± 3
- O=C(NS)NCc1ccccc1 → [O-]/C(=N\S)[NH2+]Cc1ccccc1: 121 ± 4, 209 ± 4